Computed reactions and their energies (gas phase, electronic energies; products apart; closed-shell steps only; from a machine-learned potential, ±0.6 kcal/mol)

Reactions of OB(O)[C@@H]1[C@H]2CCC[C@H]21

| product | reaction energy (kcal/mol) |
|---|---|
| OB(O)CC1=CCCC1 | -12.9 |
| OB(O)C=C1CCCC1 | -12.1 |

* * *

Reactions of C/C(N)=C1\[SiH2]P1F

| product | reaction energy (kcal/mol) |
|---|---|
| CC(=N)C1=P[SiH2]1.F | +28.9 |
| CC(=N)C1=[PH](F)[SiH2]1 | +22.1 |

* * *

Reactions of CSC(Cl)Cl

| product | reaction energy (kcal/mol) |
|---|---|
| CC(Cl)SCl | -2.9 |
| CCl.S=CCl | +17.4 |

* * *

Reactions of C#CN1CSCC1=C

| product | reaction energy (kcal/mol) |
|---|---|
| [C-]1=CCC2=[N+]1CSC2 | +9.6 |
| C=[C-][N+]1=CSCC1=C | +24.9 |
| C#CCSCN=C=C | +16.9 |
| C#CN(C=S)C(=C)C | +3.9 |